Computed reactions and their energies (electronic energies, gas phase; products apart; closed-shell steps only; ±0.02 eV)

reaction, reaction energy (eV)
C/N=C1/[C@H](C)C[C@H]1O >> CN[C@@]12O[C@@H]1C[C@H]2C  +0.68
C/N=C1/[C@H](C)C[C@H]1O >> C=NC1=CCC1C.O  +0.68
C/N=C1/[C@H](C)C[C@H]1O >> C/N=C(\C=O)C(C)C  -0.43
C/N=C1/[C@H](C)C[C@H]1O >> CNC1=C(C)CC1O  +0.11
CCC(=C=N)C1CO1 >> CC/C(C#N)=C/CO  -1.68
CCC(=C=N)C1CO1 >> CCC1=CCOC1=N  -2.09
CCC(=C=N)C1CO1 >> CC/C(C=N)=C/C=O  -1.39
CCC(=C=N)C1CO1 >> CCC(=C=N)CC=O  -0.94
CCC(=C=N)C1CO1 >> CC/C(C#N)=C\CO  -1.60
CCC(=C=N)C1CO1 >> CCC1=COCC1=N  -1.66
CCC(=C=N)C1CO1 >> CC[C@]1([C@H]2CO2)C=N1  +0.68
CCC(=C=N)C1CO1 >> N=CC1(C2CO2)CC1  -0.01
CCC(=C=N)C1CO1 >> CC[C@]1([C@@H]2CO2)C=N1  +0.71